Calculated reactions, lowest barriers found (gas phase, no zero-point energy; reactants and products apart; closed-shell steps only; machine-learned potential)

product, barrier, reaction energy (kcal/mol)

COC1C2=C1C2
C1=C2CC12.C=O	46.8 ± 0.3	-3.6 ± 0.2  (loss of formaldehyde)
COC12C=C1C2	50.1 ± 0.4	-26.2 ± 0.2  ([1,3] shift of a group)
CC1=C(C=O)C1	73.3 ± 0.4	-63.8 ± 0.2

---

C#CCS(=O)(=O)Cl.Oc1ccccc1
C=C(CS(=O)(=O)Cl)C1C=CC=CC1=O	32.8 ± 1.0	-23.0 ± 1.0  (addition)

---

CC#CCN(C)C(=O)C[SiH3]
CC#CCN(C)/C(O)=C/[SiH3]	56.6 ± 0.7	18.7 ± 0.7  ([1,3] hydrogen shift)
C=C=C(C)O/C(C[SiH3])=N\C	57.7 ± 0.7	21.6 ± 0.7  ([3,3] sigmatropic shift)
C=C=CC.C=NC(=O)C[SiH3]	61.6 ± 0.7	26.9 ± 0.7
CC1=CCN(C)C(=O)C1[SiH3]	79.3 ± 0.7	-35.1 ± 0.7
CC1=C=CN(C)C1(O)C[SiH3]	92.4 ± 2.1	38.4 ± 0.7

---

O/C(S)=C(\S)C1(F)CCS1
F.OC(=S)/C(S)=C1/CCS1	22.5 ± 0.7	-7.4 ± 0.7  (loss of hydrogen fluoride)
OC(=S)/C(S)=C(\F)CCS	27.4 ± 0.7	-5.9 ± 0.7
FC1(C(S)=C=S)CCS1.O	45.9 ± 0.7	17.7 ± 0.7  (loss of water)
OC(S)/C(S)=C(/F)CC=S	47.3 ± 2.1	10.3 ± 0.7
O=C(S)[C@@H](S)[C@]1(F)CCS1	52.3 ± 0.7	-12.3 ± 0.7  ([1,3] hydrogen shift)

---

CN(CCl)C(=O)CS(C)=O
CN(CCl)/C([O-])=C/[S+](C)O	45.1 ± 0.7	14.7 ± 0.7  ([1,3] hydrogen shift)
[CH2-][S+](O)CC(=O)N(C)CCl	51.0 ± 0.7	29.8 ± 0.7  ([1,3] hydrogen shift)
[CH2-][S+](C)OC(=O)N(C)CCl	51.6 ± 0.7	17.9 ± 0.7  ([1,3] shift of a group)
CN(CCl)/C(O)=C/S(C)=O	55.9 ± 0.7	11.9 ± 0.7  ([1,3] hydrogen shift)
CN(CCl)/C(O)=C\S(C)=O	61.4 ± 0.7	27.0 ± 0.7  ([1,3] hydrogen shift)
[CH2-][S+]1CC(O)(N(C)CCl)O1	65.1 ± 0.7	38.5 ± 0.7

---

BO.NCS(=O)(=O)Cl
NC[SH](=O)=O.OBCl	36.2 ± 0.6	-24.1 ± 0.6